Isomers, calculated energies in kcal/mol (electronic energies, gas phase; best shapes found; from a machine-learned potential, ±0.4 kcal/mol)

COCC1=COCC1C  0.0
C=CCC(C=O)COC  3.1
C=CCO/C=C/COC  20.7
C=C[CH-]/[O+]=C\CCOC  58.8